Loss of hydrogen bromide, calculated (electronic energies, gas phase; products apart; closed-shell steps only; from a machine-learned potential)

(reaction energy, barrier; kcal/mol)
- CSC[C@H](Br)[C@H](C)S → Br.CS/C=C\C(C)S: 20.8 ± 0.6, 58.2 ± 0.6
- CC[C@H](S)[C@](O)(Br)NP → Br.CCC(S)C(=O)NP: -1.6 ± 0.7, 8.8 ± 0.7
- C=C[C@H](C(F)=S)[C@@H](C)[C@H](C)Br → Br.C=CC(C(F)=S)/C(C)=C/C: 19.9 ± 0.8, 52.0 ± 0.8
- C[C@H](N)[C@H](Br)CC=N → Br.CC(N)/C=C/C=N: 19.1 ± 0.6, 49.1 ± 0.6
- C=CCSC(O)(O)Br → Br.C=CCSC(=O)O: -11.4 ± 0.6, 18.4 ± 0.6
- CC[C@H](C)[C@@](C)(Br)C=O → Br.CC/C(C)=C(/C)C=O: 16.8 ± 0.7, 52.7 ± 0.7
- C[SiH](N)C(Br)=C=CO → Br.C[Si](N)=C=C=CO: 41.6 ± 0.6, 50.5 ± 2.3
- CC(Cl)(Br)BO → Br.CC(Cl)B=O: 4.0 ± 0.5, 61.5 ± 0.4
- CC[C@](C)(S)S[C@@H](C)Br → Br.C=CSC(C)(S)CC: 21.6 ± 0.7, 36.4 ± 0.6
- C/C(S)=N\[C@](O)(Cl)[C@](C)(O)Br → Br.CC(=O)C(O)(Cl)/N=C(\C)S: 9.1 ± 0.8, 41.1 ± 0.8